Loss of ethanol, calculated (gas phase, electronic energies; products apart; closed-shell steps only; from a machine-learned potential)

barrier, reaction energy in kcal/mol
CCO[C@H](C)S[C@]1(C)NO1>>C=CSC1(C)NO1.CCO  71.8 ± 0.7  +20.0 ± 0.7
CCCN(OCC)C(C)N>>CCC/N=C(/C)N.CCO  66.1 ± 0.7  -29.3 ± 0.7
C[C@H](O)[C@@](C)(O)C(N)=O>>CC(=O)C(N)=O.CCO  100.5 ± 0.6  +18.9 ± 0.6
CCON(C)CC(C)(C)Cl>>C/N=C/C(C)(C)Cl.CCO  56.0 ± 0.7  -19.8 ± 0.7
CCCC(O)(S)OCC>>CCCC(O)=S.CCO  33.3 ± 0.6  +5.5 ± 0.6
CCON(C)CC(C)(C)Cl>>C=NCC(C)(C)Cl.CCO  60.9 ± 0.7  -17.4 ± 0.7
COCC(C)OCCO>>CCO.COCC(C)=O  88.6 ± 2.0  +1.0 ± 0.4
CO/C(SCCO)=C(\C)O>>CCO.COC(=S)C(C)=O  59.7 ± 2.1  +3.2 ± 0.7
CCCC(O)(S)OCC>>CCCC(=O)S.CCO  43.1 ± 0.6  +3.1 ± 0.6